Lowest calculated barriers found (gas phase, no zero-point energy; reactants and products apart; closed-shell steps only; machine-learned potential)

reactant: C[Si@@H](C1CC1)[C@]1(C)CN1
product: C/C(CN)=[Si](/C)C1CC1
reaction energy: 11.7 ± 0.6 kcal/mol
barrier: 65.6 ± 2.1 kcal/mol

reactant: C[Si@@H](C1CC1)[C@]1(C)CN1
product: C=N[C@@H](C)[Si@@H](C)C1CC1
reaction energy: -7.1 ± 0.6 kcal/mol
barrier: 72.0 ± 0.6 kcal/mol

reactant: C[Si@@H](C1CC1)[C@]1(C)CN1
product: C.C[SiH](C1=NC1)C1CC1
reaction energy: 23.2 ± 0.6 kcal/mol
barrier: 91.3 ± 2.1 kcal/mol

reactant: CC1(Cl)CSCNN1
product: CC1=NNCSC1.Cl
reaction energy: 14.2 ± 0.6 kcal/mol
barrier: 24.6 ± 0.6 kcal/mol

reactant: CC1(Cl)CSCNN1
product: C=NNC(C)(Cl)CS
reaction energy: 11.3 ± 0.6 kcal/mol
barrier: 57.0 ± 0.6 kcal/mol

reactant: CC1(Cl)CSCNN1
product: CC1(Cl)CS[CH-]N[NH2+]1
reaction energy: 71.6 ± 0.6 kcal/mol
barrier: 73.1 ± 0.6 kcal/mol

reactant: CC1(Cl)CSCNN1
product: C=C(Cl)CSCNN
reaction energy: 23.3 ± 0.6 kcal/mol
barrier: 81.2 ± 0.6 kcal/mol

reactant: CC1(Cl)CSCNN1
product: C.ClC1=NNCSC1
reaction energy: 19.1 ± 0.6 kcal/mol
barrier: 114.7 ± 0.6 kcal/mol

reactant: CS(=O)(=O)CO/C=C/c1cccs1
product: C=S(=O)(O)CO/C=C/c1cccs1
reaction energy: 50.5 ± 0.9 kcal/mol
barrier: 69.7 ± 0.9 kcal/mol

reactant: CS(=O)(=O)CO/C=C/c1cccs1
product: CS(=O)([O-])=COC/C=C1/C=CC=[S+]1
reaction energy: 53.8 ± 2.3 kcal/mol
barrier: 71.0 ± 2.2 kcal/mol

reactant: CS(=O)(=O)CO/C=C/c1cccs1
product: C=S1(=O)COCC(c2cccs2)O1
reaction energy: 39.4 ± 0.9 kcal/mol
barrier: 72.2 ± 1.0 kcal/mol

reactant: C=C1C=C(OC)OBC1C
product: C=C1CC(OC)=[O+][BH-]=C1C
reaction energy: 24.2 ± 0.7 kcal/mol
barrier: 55.2 ± 0.7 kcal/mol

reactant: C=C1C=C(OC)OBC1C
product: C=C1[C@@H](C)C(=O)OB[C@H]1C
reaction energy: -26.5 ± 0.7 kcal/mol
barrier: 72.4 ± 2.1 kcal/mol

reactant: C=C1C=C(OC)OBC1C
product: C=C1CC(OC)=[O+][BH-]2CC21
reaction energy: 31.2 ± 0.7 kcal/mol
barrier: 79.7 ± 0.7 kcal/mol

reactant: CO/C=C/OC(C)=O
product: C#COC.CC(=O)O
reaction energy: 34.2 ± 0.3 kcal/mol
barrier: 69.0 ± 0.3 kcal/mol

reactant: CO/C=C/OC(C)=O
product: C=C=O.COCC=O
reaction energy: 31.2 ± 0.3 kcal/mol
barrier: 71.3 ± 0.3 kcal/mol

reactant: CO/C=C/OC(C)=O
product: C=C=O.CO/C=C/O
reaction energy: 39.4 ± 0.3 kcal/mol
barrier: 75.8 ± 0.3 kcal/mol

reactant: CO/C=C/OC(C)=O
product: C=C(O)O/C=C/OC
reaction energy: 27.8 ± 0.3 kcal/mol
barrier: 77.2 ± 0.3 kcal/mol

reactant: CO/C=C/OC(C)=O
product: C#COC(C)=O.CO
reaction energy: 42.9 ± 0.3 kcal/mol
barrier: 79.5 ± 0.3 kcal/mol

reactant: CO/C=C/OC(C)=O
product: CC(=O)OC1COC1
reaction energy: 0.2 ± 0.3 kcal/mol
barrier: 80.2 ± 0.3 kcal/mol

reactant: F.NCC(=O)OP(=O)(O)O
product: NCC(=O)F.O=P(O)(O)O
reaction energy: -0.1 ± 0.7 kcal/mol
barrier: 16.5 ± 0.7 kcal/mol

reactant: CC(=O)OP(=O)(O)O.NN
product: CC(O)(NN)OP(=O)(O)O
reaction energy: -11.5 ± 0.7 kcal/mol
barrier: 22.9 ± 0.7 kcal/mol

reactant: C=C1OCCOC1(CC)CBr
product: C=COC(CC)(CBr)C(C)=O
reaction energy: -4.6 ± 0.8 kcal/mol
barrier: 61.1 ± 0.8 kcal/mol

reactant: C=C1OCCOC1(CC)CBr
product: CC/C(CBr)=C(/C)OCC=O
reaction energy: 2.3 ± 0.8 kcal/mol
barrier: 66.7 ± 0.8 kcal/mol

reactant: C=C1OCCOC1(CC)CBr
product: C=C(OCCO)/C(=C/C)CBr
reaction energy: 5.8 ± 0.8 kcal/mol
barrier: 70.2 ± 0.8 kcal/mol

reactant: C=C1OCCOC1(CC)CBr
product: C=C(OCCO)/C(=C/Br)CC
reaction energy: 9.2 ± 0.8 kcal/mol
barrier: 71.6 ± 0.8 kcal/mol

reactant: C=C1OCCOC1(CC)CBr
product: C#CC(CC)(CBr)OCCO
reaction energy: 27.6 ± 0.8 kcal/mol
barrier: 78.8 ± 0.8 kcal/mol

reactant: C=C1OCCOC1(CC)CBr
product: C=CC(CC)(CBr)OCC=O
reaction energy: 8.7 ± 0.8 kcal/mol
barrier: 83.1 ± 2.2 kcal/mol

reactant: C#CCC(C)CCN
product: C=C=C.C=CCCN
reaction energy: 24.6 ± 0.6 kcal/mol
barrier: 61.8 ± 0.6 kcal/mol

reactant: C#CCC(C)CCN
product: C#CCC(C)C=C.N
reaction energy: 14.0 ± 0.6 kcal/mol
barrier: 72.6 ± 0.6 kcal/mol

reactant: C#CCC(C)CCN
product: CC1CC/C(=C\N)C1
reaction energy: -34.6 ± 0.6 kcal/mol
barrier: 81.0 ± 2.1 kcal/mol

reactant: C#CCC(C)CCN
product: CC1CC=CNCC1
reaction energy: -29.1 ± 0.6 kcal/mol
barrier: 84.1 ± 0.6 kcal/mol

reactant: CSC1=C(N)CC(Br)(N=N)O1
product: C/[S+]=C1\O[C@@]2(Br)C[C@]1(N)N[N-]2
reaction energy: 27.6 ± 0.8 kcal/mol
barrier: 33.7 ± 0.8 kcal/mol

reactant: CSC1=C(N)CC(Br)(N=N)O1
product: CSC(=O)C1(N)CC(Br)=NN1
reaction energy: -27.8 ± 0.8 kcal/mol
barrier: 44.3 ± 2.1 kcal/mol

reactant: CSC1=C(N)CC(Br)(N=N)O1
product: CSc1oc(Br)cc1N.N=N
reaction energy: 13.0 ± 0.8 kcal/mol
barrier: 49.0 ± 0.8 kcal/mol

reactant: CSC1=C(N)CC(Br)(N=N)O1
product: C.N=NC1(Br)CC(=N)C(=S)O1
reaction energy: 12.3 ± 0.8 kcal/mol
barrier: 60.3 ± 2.1 kcal/mol

reactant: CSC1=C(N)CC(Br)(N=N)O1
product: C=C(N)C1(SC)NN=C(Br)O1
reaction energy: -4.2 ± 0.8 kcal/mol
barrier: 64.1 ± 0.8 kcal/mol

reactant: CSC1=C(N)CC(Br)(N=N)O1
product: CS[C@@]12NN[C@@](Br)(CC1=N)O2
reaction energy: -7.1 ± 0.8 kcal/mol
barrier: 81.8 ± 0.8 kcal/mol

reactant: C[C@@H]1CON(C)C[C@H]1C
product: CNC[C@@H](C)[C@H](C)C=O
reaction energy: -24.2 ± 0.6 kcal/mol
barrier: 59.4 ± 2.1 kcal/mol

reactant: C[C@@H]1CON(C)C[C@H]1C
product: C=NC[C@@H](C)[C@H](C)CO
reaction energy: -16.1 ± 0.6 kcal/mol
barrier: 61.7 ± 0.6 kcal/mol

reactant: C[C@@H]1CON(C)C[C@H]1C
product: CN[C@H]1OC[C@@H](C)[C@@H]1C
reaction energy: -30.2 ± 0.6 kcal/mol
barrier: 84.0 ± 0.6 kcal/mol

reactant: O=C=NC1COCC1=O
product: O=C1N=C2COCC2O1
reaction energy: 4.8 ± 0.6 kcal/mol
barrier: 49.6 ± 0.6 kcal/mol

reactant: O=C=NC1COCC1=O
product: N#CO.O=C1C=COC1
reaction energy: 29.4 ± 0.6 kcal/mol
barrier: 64.1 ± 0.6 kcal/mol

reactant: O=C=NC1COCC1=O
product: O=C=NC1=C([O-])C[OH+]C1
reaction energy: 60.9 ± 0.6 kcal/mol
barrier: 67.8 ± 0.6 kcal/mol

reactant: O=C=NC1COCC1=O
product: O=c1[nH]c2c(o1)COC2
reaction energy: 6.4 ± 0.6 kcal/mol
barrier: 71.8 ± 0.6 kcal/mol

reactant: O=C=NC1COCC1=O
product: N=C=O.O=C1C=COC1
reaction energy: 4.7 ± 0.6 kcal/mol
barrier: 78.5 ± 0.7 kcal/mol

reactant: O=C=NC1COCC1=O
product: CC(=O)C(C=O)N=C=O
reaction energy: -5.1 ± 0.6 kcal/mol
barrier: 84.8 ± 2.1 kcal/mol

reactant: O=C=NC1COCC1=O
product: O=C=NC1=C(O)COC1
reaction energy: 7.5 ± 0.6 kcal/mol
barrier: 84.9 ± 0.6 kcal/mol